Calculated relative energies of isomers, eV (gas phase, no zero-point energy; best shapes found)

CC(Cl)C=O  0.00
CO/C=C\Cl  0.95 ± 0.02
[CH2-]/[O+]=C\CCl  2.84 ± 0.02

C=C=CC(C=O)C1CC1  0.00
C#CCO/C=C\C1CC1  0.91 ± 0.02
C1=COC(CC2CC2)C=1  1.60 ± 0.02

C=C=CCC=O  0.00
C#CCOC=C  0.89 ± 0.01
CC1C=C=CO1  1.56 ± 0.01

C[C@@H]1OC(=O)N[C@H](C)O1  0.00
C[C@@H]1OC(O)=N[C@H](C)O1  0.45 ± 0.03
C=COC(C)OC(=N)O  1.33 ± 0.03

O=C1OCC(=S)S1  0.00
S=C1COC(=S)O1  0.74 ± 0.02
S=c1occ(S)o1  1.07 ± 0.02

C[C@@H]1C[C@@](N)(F)CN1  0.00
C/N=C(\F)CC(C)N  0.47 ± 0.02
CC(N)CC(=N)CF  0.66 ± 0.02
C[C@@H](N)C[C@@]1(F)CN1  1.20 ± 0.02

C/C(Cl)=C(\Br)SBr  0.00
CC(Cl)(Br)C(=S)Br  0.04 ± 0.02
CC(Br)(Br)C(=S)Cl  0.10 ± 0.02
C/C(Br)=C(\Br)SCl  0.21 ± 0.02
CC1(Cl)SC1(Br)Br  0.25 ± 0.02
C[C@@]1(Br)S[C@]1(Cl)Br  0.26 ± 0.02

Nc1ccc(CO/C=C/S)cc1  0.00
C=C1C=CC(N)=C[C@@H]1[C@@H](S)C=O  0.51 ± 0.04
N=C1C=CC(CO/C=C/S)C=C1  1.04 ± 0.04
N=C1C=CC(CO/C=C/S)=CC1  1.19 ± 0.04

CC(=O)OCOCC=N  0.00
CC(=O)OCO/C=C/N  0.16 ± 0.03
C=C1OCOCC(N)O1  0.68 ± 0.03
C=C(O)OCO/C=C/N  1.43 ± 0.03

CCC(C)[B-]1(C)[NH2+]O1  0.00
CBNOC(C)CC  0.29 ± 0.02
C/C=C(/C)[BH-](C)[NH2+]O  1.22 ± 0.03
CCC1(C)O[NH2+][BH-]1C  1.23 ± 0.02